Computed reactions and their energies (electronic energies, gas phase; reactants and products apart; closed-shell steps only)

# CN(S)OC#N.NC1CC=NC1
→ CN(S)O[C]NC1(N)CC=NC1: reaction energy 15 ± 4 kJ/mol
# C=C=C=C(F)Cl.F/C(Cl)=N/CBr
→ F[C@@]1(Cl)C#CC[C@@](F)(Cl)N1CBr: reaction energy -31 ± 4 kJ/mol
→ F[C@]1(Cl)C#CCN(CBr)[C@@]1(F)Cl: reaction energy -11 ± 4 kJ/mol
→ C=C=C([C@@H](F)Cl)[C@@](F)(Cl)/N=C\Br: reaction energy -126 ± 4 kJ/mol
→ C#C/C(=C(\F)Cl)C(F)(Cl)NCBr: reaction energy -115 ± 4 kJ/mol
→ C=C=C[C@@](F)(Cl)[C@@](F)(Cl)/N=C\Br: reaction energy -131 ± 4 kJ/mol
# COC([O-])=C=[N+]=O
→ O=C1OC/C1=N\O: reaction energy -36 ± 2 kJ/mol
→ CO[N+](=O)C#C[O-]: reaction energy 235 ± 2 kJ/mol
→ O=C=O.[C-]#[N+]OC: reaction energy 13 ± 2 kJ/mol
# CCN1CSCC(C)C1=S
→ C=C.CC1CSCN=C1S: reaction energy 142 ± 3 kJ/mol
→ C=[N+](CC)C(=S)C(C)C[S-]: reaction energy 269 ± 9 kJ/mol
→ C=[N+](CC)[C-]1SSCC1C: reaction energy 172 ± 3 kJ/mol
→ CC/N=C/SCC(C)C=S: reaction energy 103 ± 3 kJ/mol
→ C=C(C)C(=S)N(CC)CS: reaction energy 71 ± 3 kJ/mol
→ CCN(C=S)C(=S)C(C)C: reaction energy 33 ± 3 kJ/mol
→ C=C.CC1CSCNC1=S: reaction energy 103 ± 3 kJ/mol
# Nc1ccc(-c2cccc(/C=C/OC(F)(F)F)c2)cc1
→ N=C1C=CC(c2cccc(/C=C/OC(F)(F)F)c2)=CC1: reaction energy 118 ± 6 kJ/mol
# C/C(CC(C)NO)=N\SCO
→ C/C(CC(C)NO)=[NH+]\[S-].C=O: reaction energy 105 ± 3 kJ/mol
# OC1COC(Cl)=CN1
→ N/C=C(/Cl)OCC=O: reaction energy 51 ± 2 kJ/mol
→ N=CC(Cl)OCC=O: reaction energy 45 ± 2 kJ/mol
→ ClC1=CN=CCO1.O: reaction energy 55 ± 2 kJ/mol
→ CO/C(Cl)=C\NC=O: reaction energy -11 ± 2 kJ/mol
# C=CSC#CC.NC1C=C1O
→ CC#CSCC[C@@H]1C(=O)[C@@H]1N: reaction energy -177 ± 3 kJ/mol
→ C=CS/C=C(\C)OC1=CC1N: reaction energy -119 ± 3 kJ/mol
→ CC#CSCCOC1=CC1N: reaction energy -62 ± 3 kJ/mol
# CC1=C2CCSN12
→ C=C1N=C1C.C=S: reaction energy 32 ± 2 kJ/mol
→ C=C1N=C1CCS: reaction energy -74 ± 2 kJ/mol
# C[SiH2]C/[NH+]=C/[BH-](C)S
→ C[SiH2]CNC(C)BS: reaction energy -12 ± 2 kJ/mol
→ C[SiH2]C[NH2+]C1S[BH-]1C: reaction energy 55 ± 2 kJ/mol
→ C[SiH2]CNC1SB1C.[H][H]: reaction energy 86 ± 2 kJ/mol
# C=NC1(S)CC1.CC=C=C(C)N
→ C=C(N)/C(=C\C)CNC1(S)CC1: reaction energy -134 ± 4 kJ/mol
# NC(=O)c1cccc(/C=C/C(=O)O)c1
→ C=Cc1cccc(C(N)=O)c1.O=C=O: reaction energy -7 ± 4 kJ/mol